Loss of hydrogen bromide, calculated reaction energy and barrier (gas phase, no zero-point energy; products apart; closed-shell steps only; machine-learned potential, ±3 kJ/mol)

reaction energy, barrier in kJ/mol
- CSC[C@@](C)(O)[C@@H](C)Br → Br.C=CC(C)(O)CSC: 99, 229
- CC/N=C(/C)CBr → Br.C=C(C)/N=C/C: 64, 200
- C/N=C1\C[C@@H]([C@H](C)Br)N1 → Br.C=CC1C/C(=N\C)N1: 102, 241
- CP1C[C@@](F)(Br)O[C@H]1F → Br.CP1C=C(F)OC1F: 85, 183
- C=C[C@@H](C)C[C@@H](S)Br → Br.C=CC(C)/C=C/S: 83, 187
- CC(C)(Br)C1(C)CC1 → Br.C=C(C)C1(C)CC1: 92, 160
- CC(C)C(=N)C(F)CBr → Br.C=C(F)C(=N)C(C)C: 72, 266
- NC1(Br)CON1O → Br.N=C1CON1O: 62, 102
- CC[C@@]1(C(=N)Br)CC[C@H]1C → Br.CC[C@@]1(C#N)CC[C@H]1C: 21, 134
- C=C(Br)[C@@H](O)[C@@H](O)[SiH3] → Br.C#C[C@@H](O)[C@@H](O)[SiH3]: 143, 273